Calculated reaction path (electronic energies, gas phase; from a machine-learned potential, ±3 kJ/mol)

C[C@H]1C[C@](F)([C@H](C)S)C1=O → CC1CC(F)=C1O.CC=S

21
reactant, positions in Å
C 0.184 2.742 -0.596
C 0.118 1.228 -0.566
C 1.218 0.446 0.204
C 0.151 -0.367 0.974
F 0.302 -0.299 2.337
C -0.046 -1.818 0.555
C -0.224 -1.995 -0.947
S -1.412 -2.588 1.479
C -0.896 0.620 0.403
O -2.030 0.875 0.691
H -0.741 3.155 -0.990
H 0.330 3.137 0.409
H 1.009 3.081 -1.220
H -0.041 0.822 -1.567
H 1.928 -0.126 -0.389
H 1.753 1.089 0.901
H 0.840 -2.363 0.889
H -1.141 -1.512 -1.287
H 0.617 -1.585 -1.507
H -0.308 -3.053 -1.177
H -2.348 -1.706 1.102

21
transition state, 197 kJ/mol above the reactant
C 0.061 2.623 -0.475
C 0.122 1.103 -0.482
C 1.354 0.481 0.261
C 0.347 -0.196 1.158
F 0.563 -0.597 2.411
C -0.255 -1.979 0.401
C -0.251 -1.958 -1.103
S -1.678 -2.417 1.225
C -0.737 0.451 0.574
O -2.013 0.375 0.716
H -0.909 2.969 -0.826
H 0.218 3.009 0.532
H 0.831 3.034 -1.125
H -0.039 0.709 -1.486
H 1.985 -0.177 -0.333
H 1.967 1.225 0.767
H 0.673 -2.338 0.845
H -1.148 -1.474 -1.486
H 0.640 -1.484 -1.517
H -0.263 -2.992 -1.446
H -2.207 -0.582 1.085

21
product, 124 kJ/mol relative to the reactant
C -0.377 3.197 -0.352
C 0.200 1.857 -0.758
C 1.559 1.468 -0.074
C 0.775 0.335 0.507
F 1.163 -0.647 1.337
C -0.844 -3.436 0.885
C -0.106 -3.082 -0.355
S -1.871 -2.492 1.704
C -0.388 0.649 -0.072
O -1.652 0.210 -0.132
H -1.408 3.294 -0.693
H -0.370 3.297 0.734
H 0.201 4.017 -0.776
H 0.244 1.756 -1.844
H 2.356 1.197 -0.766
H 1.917 2.215 0.634
H -0.659 -4.438 1.269
H -0.340 -2.082 -0.705
H 0.967 -3.156 -0.163
H -0.341 -3.811 -1.133
H -1.760 -0.564 0.450

Bond lengths, start to saddle to product (Å; atoms in order): C4–C6 1.52, 2.03, 4.12; S8–H21 1.34, 1.92, 2.30; O10–H21 2.63, 1.04, 0.97


CCC(O)(Cl)C(C)=O → CCC(=O)C(C)=O.Cl (loss of hydrogen chloride)

17
reactant, positions in Å
C 1.550 1.505 0.938
C 0.358 0.952 0.173
C 0.402 -0.554 0.010
O 1.581 -0.947 -0.550
Cl 0.179 -1.337 1.669
C -0.776 -1.151 -0.777
C -2.164 -0.659 -0.503
O -0.524 -2.000 -1.603
H 1.561 1.128 1.959
H 2.482 1.220 0.457
H 1.495 2.592 0.975
H 0.339 1.366 -0.840
H -0.574 1.226 0.663
H 1.373 -1.734 -1.079
H -2.299 0.296 -1.013
H -2.881 -1.373 -0.893
H -2.321 -0.499 0.561

17
transition state, 148 kJ/mol above the reactant
C 1.736 1.630 0.605
C 0.441 1.074 0.044
C 0.416 -0.390 -0.145
O 1.493 -1.035 -0.004
Cl -0.405 -2.457 1.363
C -0.795 -1.055 -0.780
C -2.172 -0.615 -0.386
O -0.536 -1.701 -1.773
H 1.949 1.193 1.578
H 2.573 1.413 -0.054
H 1.656 2.708 0.719
H 0.183 1.511 -0.928
H -0.417 1.298 0.685
H 1.197 -1.990 0.152
H -2.470 0.218 -1.026
H -2.848 -1.446 -0.561
H -2.221 -0.325 0.659

17
product, 28 kJ/mol relative to the reactant
C 2.037 1.693 0.037
C 0.822 1.266 -0.764
C 0.039 0.174 -0.100
O 0.346 -0.317 0.967
Cl -0.225 -2.957 2.702
C -1.221 -0.322 -0.835
C -2.050 -1.355 -0.140
O -1.476 0.141 -1.922
H 1.749 2.041 1.025
H 2.727 0.862 0.170
H 2.560 2.498 -0.474
H 1.086 0.917 -1.764
H 0.130 2.094 -0.937
H -0.014 -1.858 2.066
H -2.300 -1.025 0.867
H -2.951 -1.539 -0.717
H -1.483 -2.279 -0.031

Changing bonds at start, saddle and product (Å; atoms numbered as listed): C3–Cl5 1.85, 2.69, 4.21; O4–H14 0.97, 1.01, 1.93; Cl5–H14 3.02, 2.06, 1.29